Calculated relative energies of isomers, kcal/mol (gas phase, electronic energies; best shapes found; machine-learned potential, ±0.8 kcal/mol)

C=C(N)C1=C(CS)C=CC1C < C[C@H]1C=C[C@@](C)(CS)C1=C=N < C[C@H]1C=C[C@]2(CS)CC(N)=C12 < C[C@H]1C[C@H]2[C@]3(CS)CC(=N)[C@]123
0.0, 11.5, 22.2, 41.0